Calculated reaction path (gas phase, electronic energies; from a machine-learned potential, ±3 kJ/mol)

CC1=CC(=N)C(C)(C=O)CC1 → CC1=CC(N)=C(C)CC1.[C-]#[O+] (loss of carbon monoxide)

24
reactant, positions in Å
C 2.921 1.107 -0.728
C 1.588 0.503 -0.417
C 1.462 -0.554 0.400
C 0.177 -1.144 0.772
N 0.186 -2.212 1.479
C -1.070 -0.379 0.341
C -2.312 -1.274 0.312
C -1.343 0.672 1.410
O -1.622 1.822 1.182
C -0.846 0.270 -1.022
C 0.396 1.149 -1.059
H 3.127 1.044 -1.798
H 3.723 0.608 -0.188
H 2.928 2.167 -0.465
H 2.332 -1.025 0.838
H -0.760 -2.526 1.683
H -3.161 -0.710 -0.072
H -2.138 -2.133 -0.335
H -2.583 -1.640 1.303
H -1.304 0.290 2.447
H -1.726 0.856 -1.288
H -0.747 -0.532 -1.758
H 0.198 2.100 -0.560
H 0.643 1.396 -2.095

24
transition state, 213 kJ/mol above the reactant
C 2.927 1.086 -0.760
C 1.589 0.480 -0.483
C 1.421 -0.535 0.380
C 0.109 -1.075 0.735
N 0.007 -1.592 1.981
C -1.035 -0.557 0.092
C -2.371 -1.259 0.166
C -1.292 0.585 1.704
O -1.700 1.665 1.694
C -0.821 0.219 -1.187
C 0.403 1.125 -1.144
H 3.170 1.018 -1.822
H 3.714 0.597 -0.190
H 2.922 2.147 -0.504
H 2.265 -0.957 0.910
H -0.860 -2.118 2.070
H -3.174 -0.558 -0.055
H -2.416 -2.061 -0.574
H -2.575 -1.694 1.143
H -0.623 -0.453 2.388
H -1.714 0.811 -1.403
H -0.720 -0.500 -2.007
H 0.173 2.044 -0.596
H 0.671 1.437 -2.155

24
product, 13 kJ/mol relative to the reactant
C 2.883 1.131 -0.751
C 1.546 0.527 -0.477
C 1.345 -0.435 0.434
C 0.009 -0.963 0.728
N -0.054 -1.783 1.868
C -1.021 -0.719 -0.106
C -2.404 -1.260 0.078
C -1.597 1.325 2.449
O -1.836 2.232 1.822
C -0.737 0.031 -1.384
C 0.355 1.077 -1.215
H 3.167 0.990 -1.795
H 3.657 0.696 -0.121
H 2.859 2.209 -0.574
H 2.177 -0.837 1.001
H -0.992 -1.944 2.201
H -3.148 -0.485 -0.114
H -2.608 -2.076 -0.622
H -2.586 -1.643 1.081
H 0.518 -1.437 2.622
H -1.652 0.509 -1.739
H -0.439 -0.683 -2.164
H -0.034 1.933 -0.649
H 0.664 1.463 -2.189

Bond lengths, start to saddle to product (Å; atoms in order): C6–C8 1.52, 1.99, 3.32; C8–H20 1.11, 1.41, 3.48; N5–H20 3.07, 1.36, 1.01


CCC1(NC=O)CO1 → CCC(=O)COC=N

17
reactant, positions in Å
C 0.078 -1.695 -0.858
C 0.705 -1.122 0.406
C 0.212 0.264 0.715
N 0.473 1.255 -0.283
C -0.464 1.715 -1.153
O -1.604 1.315 -1.226
C -0.908 0.500 1.614
O 0.449 0.716 2.041
H 0.340 -1.098 -1.730
H 0.428 -2.712 -1.027
H -1.007 -1.710 -0.782
H 1.794 -1.086 0.310
H 0.482 -1.749 1.269
H 1.390 1.665 -0.309
H -0.069 2.507 -1.805
H -1.498 1.397 1.490
H -1.398 -0.351 2.069

17
transition state, 163 kJ/mol above the reactant
C 0.166 -1.621 -0.823
C 0.740 -1.077 0.478
C 0.289 0.322 0.888
N 0.565 1.274 -0.262
C -0.503 1.550 -0.980
O -1.624 1.066 -0.677
C -1.137 0.548 1.118
O 0.646 0.690 2.113
H 0.464 -1.017 -1.680
H 0.520 -2.634 -0.998
H -0.923 -1.647 -0.799
H 1.830 -1.054 0.443
H 0.473 -1.724 1.315
H 1.466 1.678 -0.453
H -0.411 2.217 -1.837
H -1.388 1.524 1.492
H -1.772 -0.282 1.400

17
product, -24 kJ/mol relative to the reactant
C -0.503 -2.127 -0.025
C 0.549 -1.147 0.500
C -0.107 -0.036 1.274
N 1.229 2.069 -0.490
C 0.354 1.635 -1.293
O -0.767 1.023 -0.882
C -0.957 0.989 0.532
O -0.070 0.034 2.482
H -1.205 -1.628 -0.690
H -0.026 -2.931 -0.583
H -1.061 -2.570 0.798
H 1.116 -0.728 -0.329
H 1.239 -1.643 1.179
H 1.992 2.499 -1.000
H 0.377 1.682 -2.378
H -0.757 1.964 0.971
H -2.003 0.728 0.673

Bond lengths, start to saddle to product (Å; atoms in order): C3–N4 1.43, 1.52, 3.05; C7–O8 1.44, 2.05, 2.34; O6–C7 3.04, 1.93, 1.43


C#CCC1(C)CCC=CN1 → C#CCC(=C)C.C=CC=N (retro-[4+2] cycloaddition)

23
reactant, positions in Å
C -0.439 3.602 0.706
C -0.121 2.713 -0.042
C 0.267 1.623 -0.934
C -0.111 0.233 -0.406
C -1.622 0.134 -0.208
C 0.631 -0.063 0.900
C 0.374 -1.493 1.365
C 0.594 -2.443 0.226
C 0.615 -2.018 -1.044
N 0.279 -0.725 -1.443
H -0.718 4.390 1.360
H -0.211 1.767 -1.906
H 1.348 1.660 -1.090
H -1.949 0.775 0.609
H -2.135 0.436 -1.121
H -1.904 -0.894 0.011
H 1.702 0.065 0.722
H 0.331 0.658 1.660
H -0.639 -1.584 1.769
H 1.048 -1.738 2.187
H 0.781 -3.488 0.426
H 0.851 -2.690 -1.858
H 0.871 -0.352 -2.169

23
transition state, 257 kJ/mol above the reactant
C 1.454 3.383 0.466
C 1.015 2.404 -0.084
C 0.496 1.190 -0.721
C -0.585 0.528 0.099
C -2.018 0.827 -0.213
C -0.205 0.014 1.329
C 0.293 -1.961 1.131
C 1.118 -2.121 0.026
C 0.569 -1.822 -1.238
N -0.658 -1.360 -1.283
H 1.845 4.243 0.949
H 0.134 1.427 -1.722
H 1.328 0.484 -0.831
H -2.287 1.814 0.175
H -2.208 0.826 -1.285
H -2.671 0.088 0.249
H 0.762 0.299 1.719
H -0.973 -0.151 2.073
H -0.755 -2.185 0.987
H 0.693 -2.139 2.120
H 2.182 -2.275 0.128
H 1.208 -1.869 -2.119
H -0.894 -1.075 -2.232

23
product, 152 kJ/mol relative to the reactant
C 0.592 3.749 0.163
C 0.618 2.559 0.357
C 0.632 1.116 0.602
C -0.593 0.644 1.350
C -1.901 0.859 0.655
C -0.487 0.049 2.538
C 0.595 -2.430 -0.202
C 1.212 -2.371 -1.386
C 0.692 -1.593 -2.521
N -0.203 -0.695 -2.366
H 0.579 4.796 -0.008
H 0.670 0.601 -0.361
H 1.532 0.853 1.157
H -2.064 1.922 0.473
H -1.889 0.365 -0.319
H -2.730 0.472 1.244
H 0.474 -0.093 3.012
H -1.362 -0.305 3.066
H -0.331 -1.900 -0.032
H 1.006 -3.008 0.613
H 2.126 -2.923 -1.555
H 1.120 -1.826 -3.497
H -0.444 -0.275 -3.261

Bond lengths, start to saddle to product (Å; atoms in order): C4–N10 1.47, 2.34, 3.97; C6–C7 1.53, 2.05, 3.85